Calculated start, saddle point and product (gas phase, no zero-point energy; machine-learned potential, ±0.6 kcal/mol)

NC[SiH2][SiH](CN)ON → NC[SiH2]O[SiH](N)CN

Start (Å)
N -4.021 -0.439 0.359
C -2.576 -0.731 0.346
Si -1.455 0.792 0.395
Si 0.807 0.207 0.434
C 1.273 -0.811 -1.070
N 2.552 -1.507 -0.903
O 1.620 1.666 0.479
N 3.045 1.381 0.421
H -4.259 0.158 -0.423
H -4.258 0.085 1.192
H -2.353 -1.383 1.194
H -2.357 -1.325 -0.543
H -1.803 1.584 1.597
H -1.764 1.627 -0.791
H 1.133 -0.574 1.649
H 1.222 -0.156 -1.951
H 0.483 -1.558 -1.201
H 3.270 -0.848 -0.633
H 2.841 -1.941 -1.769
H 3.396 1.721 1.311
H 3.383 2.038 -0.273

Saddle point (Å), 35.7 kcal/mol above the start
N -3.884 -0.367 0.358
C -2.442 -0.654 0.337
Si -1.358 0.911 0.387
Si 1.045 0.278 0.457
C 1.312 -0.756 -1.085
N 2.503 -1.606 -0.984
O 1.064 1.888 0.484
N 2.807 1.144 0.561
H -4.130 0.230 -0.422
H -4.121 0.151 1.194
H -2.206 -1.302 1.183
H -2.219 -1.236 -0.559
H -1.781 1.667 1.591
H -1.739 1.714 -0.801
H 1.153 -0.529 1.691
H 1.301 -0.080 -1.951
H 0.438 -1.404 -1.196
H 3.325 -1.051 -0.791
H 2.669 -2.102 -1.849
H 3.164 1.507 1.438
H 3.284 1.580 -0.220

Product (Å), -103.3 kcal/mol from the start
N -3.887 0.044 0.343
C -2.436 -0.230 0.305
Si -1.437 1.351 0.357
Si 1.414 0.069 0.472
C 1.447 -0.981 -1.067
N 2.517 -1.980 -0.992
O 0.172 1.118 0.303
N 2.932 0.828 0.623
H -4.154 0.634 -0.437
H -4.126 0.558 1.182
H -2.188 -0.882 1.144
H -2.219 -0.809 -0.595
H -1.797 2.072 1.597
H -1.838 2.186 -0.795
H 1.222 -0.719 1.702
H 1.505 -0.315 -1.940
H 0.487 -1.499 -1.144
H 3.403 -1.530 -0.802
H 2.615 -2.479 -1.865
H 3.269 1.118 1.525
H 3.283 1.434 -0.099

Changing bonds at start, saddle and product (Å; atoms numbered as listed): Si3-Si4 2.34, 2.49, 3.13; O7-N8 1.45, 1.90, 2.79; Si3-O7 3.20, 2.61, 1.63; Si4-N8 2.53, 1.97, 1.70


CC1=C2NCC(C1)O2 → C[C@@]12[C]O[C@@H](CN1)C2 ([1,2] shift of a group)

Start (Å)
C 1.227 1.606 0.772
C 0.589 0.796 -0.295
C 0.948 -0.485 -0.625
N 0.860 -1.428 0.455
C -0.652 -1.424 0.520
C -1.092 -0.666 -0.791
C -0.891 0.873 -0.669
O 0.033 -0.937 -1.624
H 1.538 2.583 0.397
H 2.101 1.094 1.166
H 0.523 1.787 1.589
H 1.164 -2.338 0.131
H -0.978 -0.907 1.422
H -1.034 -2.442 0.524
H -2.024 -1.014 -1.232
H -1.151 1.357 -1.610
H -1.439 1.358 0.142

Saddle point (Å), 20.4 kcal/mol above the start
C 1.399 1.549 0.634
C 0.567 0.656 -0.191
C 1.013 -0.550 -0.808
N 0.617 -1.158 0.546
C -0.813 -1.474 0.425
C -1.167 -0.650 -0.812
C -0.898 0.827 -0.453
O -0.067 -0.925 -1.672
H 1.617 2.442 0.042
H 2.340 1.066 0.880
H 0.877 1.870 1.534
H 1.212 -1.922 0.824
H -1.384 -1.184 1.309
H -0.962 -2.534 0.218
H -2.118 -0.876 -1.285
H -1.082 1.456 -1.324
H -1.433 1.223 0.409

Product (Å), -8.8 kcal/mol from the start
C 1.623 1.246 0.498
C 0.607 0.294 -0.057
C 0.991 -0.410 -1.371
N 0.406 -0.909 0.800
C -0.895 -1.472 0.384
C -1.235 -0.603 -0.818
C -0.814 0.776 -0.364
O -0.147 -0.904 -1.787
H 1.792 2.067 -0.197
H 2.569 0.729 0.651
H 1.289 1.663 1.450
H 0.404 -0.636 1.773
H -1.660 -1.374 1.154
H -0.803 -2.520 0.104
H -2.187 -0.768 -1.310
H -0.872 1.516 -1.160
H -1.345 1.119 0.524

Bond lengths, start to saddle to product (Å; atoms in order): C3-N4 1.44, 1.54, 2.30; C2-N4 2.36, 1.96, 1.49